Isomers, calculated energies in kcal/mol (gas phase, electronic energies; best shapes found; machine-learned potential)

isomer,energy
O=C(CBr)[C@@H](Cl)[C@]1(F)CS1,0.0
O=C(CBr)/C(Cl)=C(\F)CS,2.4 ± 0.7
O/C(CBr)=C(Cl)\C(F)=C\S,4.0 ± 0.7
O/C(CBr)=C(/Cl)C1(F)CS1,6.3 ± 0.7
FC1(CS)OC(CBr)=C1Cl,18.6 ± 0.7

---

isomer,energy
N=C1CSC1=N,0.0
C=C1NNC1=S,33.6 ± 0.4
C=C1NN=C1S,41.4 ± 0.4
C1SC2=C1NN2,87.0 ± 0.4

---

isomer,energy
CCCC(Cl)(OC)C(C)=O,0.0
CCC(CCl)(OC)C(C)=O,1.8 ± 0.7
C=C(O)C(CC)(CCl)OC,13.9 ± 0.7

---

isomer,energy
C=CC(C)(C)/C=N/P,0.0
C=C1N(P)CC1(C)C,2.4 ± 0.6
C#CC(C)(C)CNP,14.6 ± 0.6

---

isomer,energy
O=CC1CCCCC1=O,0.0
C[C@@H]1CC(=O)[C@@H](C=O)C1,0.3 ± 0.4
C[C@@H]1CC(=O)[C@H](C=O)C1,0.7 ± 0.4
C=C1O[C@@H](C)C[C@H]1C=O,16.6 ± 0.4
C=C(O)C1=COC(C)C1,20.5 ± 0.4
C=C(O)[C@@H]1C=CC[C@@H]1O,21.9 ± 0.4
C=CCC(C=O)C(=C)O,31.3 ± 0.4

---

isomer,energy
CO/C=C/COC(C)=O,0.0
C=CC(O)(OC)C(C)=O,6.7 ± 0.4
COC1=CCOC1(C)O,6.7 ± 0.4
CO/C(=C/CO)C(C)=O,10.4 ± 0.4
CO[C@@]12CCO[C@]1(C)O2,15.7 ± 0.4

---

isomer,energy
C[C@@H]1N=C(Br)[C@H](C)CN1,0.0
C/C=N/C(Br)=C(/C)CN,15.7 ± 0.7
C=C/N=C(/Br)C(C)CN,19.9 ± 0.7
C=NC(C)N/C(Br)=C/C,24.0 ± 0.7

---

isomer,energy
C=C(CN)/C(F)=P/Cl,0.0
C=C(CN)/C(F)=P\Cl,2.2 ± 0.6
C[C@@]12CN[C@]1(F)P2Cl,4.1 ± 0.6
C=C1CNC1(F)PCl,7.8 ± 0.6
FCC1=C(PCl)NC1,13.1 ± 0.6
C=C1CN[PH](Cl)=C1F,13.2 ± 0.6
C[C@@]12CN1[C@]2(F)PCl,23.5 ± 0.6

---

isomer,energy
COCC#CCC=O,0.0
COCC#C/C=C\O,0.1 ± 0.3
COCC1=C=CCO1,33.8 ± 0.3

---

isomer,energy
CB1CCC(=O)N1C,0.0
C/N=C1/CCB(C)O1,14.7 ± 0.6
COC1=NB(C)CC1,29.8 ± 0.6
C=CC(=O)N(C)BC,33.9 ± 0.6
CNB(C)CC=C=O,36.3 ± 0.6
C[B-]1=CCC(O)=[N+]1C,50.8 ± 0.6
C=BN(C)C(=O)CC,51.4 ± 0.6
C=NB(C)CC[C]O,94.8 ± 0.6